Isomers, calculated energies in kcal/mol (gas phase, electronic energies; best shapes found)

| isomer | energy |
|---|---|
| C/C(CC(C)C)=N/P | 0.0 |
| C=C(CC(C)C)NP | 0.1 ± 0.6 |
| CC(C)CC(=N)CP | 1.0 ± 0.6 |
| C/C(CC(C)C)=[NH+]\[PH-] | 13.1 ± 0.6 |
| C=C([CH-]C(C)C)[NH2+]P | 66.6 ± 0.6 |

---

| isomer | energy |
|---|---|
| C/C(O)=C1\CCCC1=O | 0.0 |
| C=C1C(=O)CCC1(C)O | 14.3 ± 0.4 |
| C=C(C(C)=O)C(=O)CC | 19.9 ± 0.4 |
| CCC(=O)C1=C(O)CC1 | 27.7 ± 0.4 |
| C=C(O)C(=C)C(=O)CC | 28.4 ± 0.4 |
| C=C(O)C1(C)CCC1=O | 31.6 ± 0.4 |
| C=C1C(=O)CC1(O)CC | 37.1 ± 0.4 |
| CCC(=O)C1(C)CC1=O | 41.2 ± 0.4 |

---

| isomer | energy |
|---|---|
| C[C@H]1[C@H](Cl)N=NC[C@@H]1N | 0.0 |
| C=NN1[C@H](N)[C@@H](C)[C@@H]1Cl | 7.5 ± 0.6 |
| CCC(Cl)/N=N\CC=N | 18.4 ± 0.6 |

---

| isomer | energy |
|---|---|
| CC1=C[SiH2]CC(O)C1 | 0.0 |
| CC1(C)C[SiH2]C=CO1 | 3.6 ± 0.6 |
| C=C(C)C[SiH2]CC=O | 9.3 ± 0.6 |
| C=C(C)C[SiH2]/C=C\O | 17.2 ± 0.6 |

---

| isomer | energy |
|---|---|
| C=C/C=C(\C#N)C=S | 0.0 |
| CC=C=C(C#N)C=S | 16.4 ± 0.6 |
| N#CC(C=S)=C1CC1 | 20.5 ± 0.6 |
| N#C/C(=C/S)C1=CC1 | 34.7 ± 0.6 |

---

| isomer | energy |
|---|---|
| C/N=C(C)/C(=N/S)C(C)N | 0.0 |
| CN[C@]1(C)SN=C1[C@H](C)N | 3.0 ± 2.1 |
| C/N=C(\C)[C@@H](N=S)[C@H](C)N | 19.7 ± 2.1 |